Computed activation energies (electronic energies, gas phase; closed-shell steps only)

Reactions of CS/C(=C\CN)B(C)O

| product | barrier (eV) |
|---|---|
| CSC1(CCN)OB1C | 2.31 ± 0.03 |
| CS[C@@H](B(C)O)[C@H]1CN1 | 2.80 ± 0.03 |
| CS/C(=[C-]\C[NH3+])B(C)O | 3.08 ± 0.03 |

Reactions of C=NC(=C)C(C)N=C

| product | barrier (eV) |
|---|---|
| C=C1[N-]C[N+](=C)C1C | 1.38 ± 0.02 |
| C=C=NCC/N=C/C | 1.46 ± 0.02 |
| C#N.C=N/C(C)=C\C | 1.95 ± 0.02 |
| C=N[C@@]12CCN1[C@H]2C | 2.34 ± 0.02 |
| C#[N+]C(C)C(=C)[N-]C | 2.81 ± 0.09 |

Reactions of C/N=C(\CS)B(C)C

| product | barrier (eV) |
|---|---|
| C=C=NC.CB(C)S | 1.77 ± 0.03 |
| C=NC(=C)B(C)C.S | 2.31 ± 0.03 |
| C=S.C[N+]#C[BH-](C)C | 2.56 ± 0.02 |

Reactions of CC1NCCON1

| product | barrier (eV) |
|---|---|
| CC(N)NCC=O | 2.46 ± 0.09 |
| CC(=N)NCCO | 2.60 ± 0.09 |
| C/C=N/CCON | 2.67 ± 0.02 |
| C=CNOCCN | 3.11 ± 0.02 |
| CNC1NCCO1 | 3.17 ± 0.02 |
| C=CNC(C)NO | 3.45 ± 0.02 |